Calculated reaction path (electronic energies, gas phase; from a machine-learned potential, ±2 kJ/mol)

C=C(F)C(=S)N(C)O → C/[N+]([O-])=C1\SC1(C)F

Reactant (Å):
C 1.009 0.635 -1.991
C 1.341 0.454 -0.717
F 2.398 1.076 -0.193
C 0.653 -0.447 0.251
S 1.454 -1.780 0.815
N -0.600 -0.109 0.554
C -1.475 -0.799 1.466
O -1.190 1.079 0.121
H 0.166 0.099 -2.401
H 1.605 1.264 -2.632
H -2.348 -1.162 0.927
H -0.919 -1.625 1.895
H -1.787 -0.101 2.240
H -0.634 1.379 -0.614

Transition state (Å), 165 kJ/mol above it:
C 0.760 0.678 -1.800
C 1.382 0.371 -0.579
F 2.443 1.023 -0.205
C 0.642 -0.379 0.405
S 1.495 -1.810 0.634
N -0.586 0.030 0.646
C -1.512 -0.730 1.460
O -1.077 1.135 0.076
H 0.206 -0.146 -2.238
H 1.300 1.312 -2.490
H -2.305 -1.106 0.818
H -0.980 -1.552 1.930
H -1.931 -0.057 2.201
H -0.165 1.193 -1.133

Product (Å), at 57 kJ/mol:
C 0.953 0.537 -2.027
C 1.241 0.381 -0.571
F 2.150 1.283 -0.135
C 0.295 -0.107 0.385
S 1.467 -1.347 0.158
N -0.885 0.148 0.858
C -1.542 -0.818 1.741
O -1.519 1.229 0.613
H 0.241 -0.217 -2.351
H 1.871 0.447 -2.603
H -2.460 -1.130 1.252
H -0.888 -1.665 1.920
H -1.777 -0.303 2.666
H 0.525 1.526 -2.183

Changing bonds at start, saddle and product (Å; atoms numbered as listed): O8–H14 0.97, 1.51, 3.48; C1–H14 2.27, 1.25, 1.09; C2–S5 2.71, 2.50, 1.89


CCC(=O)SC[SiH3] → CCC1O[SiH2]CS1

Reactant (Å):
C -0.390 -1.642 1.016
C -0.024 -0.434 0.187
O 0.289 0.636 0.663
S -0.102 -0.689 -1.550
C 0.382 0.953 -2.110
C 0.541 -1.804 2.209
Si -0.574 2.391 -1.336
H -0.391 -2.530 0.384
H -1.417 -1.483 1.352
H 0.207 0.941 -3.186
H 1.454 1.072 -1.947
H 0.529 -0.908 2.825
H 0.235 -2.652 2.816
H 1.565 -1.973 1.878
H -0.999 3.253 -2.464
H 0.263 3.208 -0.445
H -1.790 1.911 -0.658

Transition state (Å), 206 kJ/mol above it:
C -0.697 -1.278 0.957
C -0.133 -0.281 0.001
O 0.281 0.862 0.463
S 0.444 -0.863 -1.525
C 0.663 0.766 -2.260
C 0.233 -1.471 2.154
Si -0.148 1.893 -0.935
H -0.885 -2.217 0.439
H -1.655 -0.874 1.287
H 0.183 0.745 -3.235
H 1.723 0.988 -2.366
H 0.407 -0.525 2.659
H -0.217 -2.167 2.859
H 1.194 -1.874 1.838
H -1.195 2.929 -1.185
H 0.976 2.832 -0.608
H -1.396 0.782 -0.913

Product (Å), at -110 kJ/mol:
C -0.767 -1.275 1.047
C -0.812 -0.368 -0.169
O -0.678 0.987 0.218
S 0.507 -0.808 -1.368
C 0.513 0.796 -2.213
C 0.507 -1.155 1.870
Si 0.208 1.957 -0.777
H -0.914 -2.303 0.709
H -1.631 -1.014 1.659
H -0.247 0.840 -2.993
H 1.494 0.930 -2.663
H 0.677 -0.121 2.162
H 0.425 -1.755 2.775
H 1.374 -1.498 1.311
H -0.578 3.155 -1.123
H 1.469 2.365 -0.134
H -1.770 -0.484 -0.679

Bond lengths, start to saddle to product (Å; atoms in order): Si7–H17 1.47, 1.67, 3.14; C2–H17 3.06, 1.89, 1.09; O3–Si7 2.80, 1.79, 1.65